Calculated barriers (electronic energies, gas phase; relative to separate molecules; closed-shell steps only)

Reactant: C/C=C(\N=N)C(C)CC
Product: C=C/C(=N\N)C(C)CC
Barrier: 121 ± 3 kJ/mol

Reactant: C/C=C(\N=N)C(C)CC
Product: CCC(C)C1=NNCC1
Barrier: 276 ± 3 kJ/mol

Reactant: C/C=C(\N=N)C(C)CC
Product: CCC1=NN[C@@H](C)[C@H]1C
Barrier: 307 ± 9 kJ/mol


Reactant: C=C1NCCC=C1O
Product: CC1=NCCC=C1O
Barrier: 252 ± 2 kJ/mol

Reactant: C=C1NCCC=C1O
Product: CC1=C(O)C=CCN1
Barrier: 282 ± 2 kJ/mol

Reactant: C=C1NCCC=C1O
Product: OC1=C2CC1CCN2
Barrier: 370 ± 3 kJ/mol

Reactant: C=C1NCCC=C1O
Product: C=CC(O)C(=C)N=C
Barrier: 370 ± 2 kJ/mol

Reactant: C=C1NCCC=C1O
Product: C=NC(=C)/C(O)=C\C
Barrier: 455 ± 2 kJ/mol


Reactant: C1=[NH+][CH-]CP1.CN1CC1OCl
Product: C1=NCPC1.CN1CC1OCl
Barrier: 105 ± 3 kJ/mol


Reactant: S=CN/C=C1/CN1
Product: C=C([NH-])/C=[NH+]/C=S
Barrier: 131 ± 9 kJ/mol

Reactant: S=CN/C=C1/CN1
Product: S/C=N/C=C1/CN1
Barrier: 163 ± 2 kJ/mol

Reactant: S=CN/C=C1/CN1
Product: SC1NC=C2CN21
Barrier: 221 ± 2 kJ/mol

Reactant: S=CN/C=C1/CN1
Product: CN=C=CNC=S
Barrier: 241 ± 2 kJ/mol

Reactant: S=CN/C=C1/CN1
Product: C1=C2CN2SCN1
Barrier: 280 ± 2 kJ/mol

Reactant: S=CN/C=C1/CN1
Product: C1NC(C2=NC2)S1
Barrier: 292 ± 9 kJ/mol

Reactant: S=CN/C=C1/CN1
Product: S=C/N=C/C1=NC1.[H][H]
Barrier: 342 ± 2 kJ/mol